[R]CC(CO)CO (loss of formaldehyde): calculated barriers for 5 substituents R (electronic energies, gas phase; products apart; closed-shell steps only; lowest routes found; machine-learned potential)

R = methoxymethyl: COCCC(CO)CO → C=O.COCCCCO

barrier, reaction energy (kJ/mol)
R = aminomethyl, 383 ± 2, 90 ± 2
R = methoxymethyl, 391 ± 2, 78 ± 2
R = vinyl, 396 ± 1, 86 ± 1
R = H, 398 ± 1, 89 ± 1
R = trifluoromethyl, 401 ± 3, 79 ± 3